Computed reactions, easiest found (gas phase, electronic energies; products apart; from a machine-learned potential)

C=C1OCC1(SC)C(=S)Cl

| product | barrier (kcal/mol) | reaction energy (kcal/mol) | kind |
|---|---|---|---|
| C=S.CC1=C(C(=S)Cl)CO1 | 40 ± 1 | 19 ± 1 |  |
| C=C(SC)C(=S)Cl.C=C=O | 56 ± 1 | 6 ± 1 | retro-[2+2] cycloaddition |
| C#COC/C(SC)=C(/S)Cl | 59 ± 1 | 29 ± 1 |  |
| C#COC/C(SC)=C(\S)Cl | 69 ± 1 | 31 ± 1 |  |
| C=C1/C(=C(\[S-])Cl)C[O+]1SC | 72 ± 2 | 60 ± 1 |  |

C[BH2-]O/C(OCS(C)(=O)=O)=[O+]\C

| product | barrier (kcal/mol) | reaction energy (kcal/mol) | kind |
|---|---|---|---|
| CBOC(OC)OCS(C)(=O)=O | 18 ± 1 | -24 ± 1 | [1,3] hydrogen shift |
| C=S(=O)(O)CO/C(O[BH2-]C)=[O+]/C | 69 ± 1 | 44 ± 1 | [1,3] hydrogen shift |

C#C/N=C(/NC)OC

| product | barrier (kcal/mol) | reaction energy (kcal/mol) | kind |
|---|---|---|---|
| C#CN/C(=N/C)OC | 45 ± 1 | 9 ± 1 | [1,3] hydrogen shift |
| CC=C=NC(=O)NC | 60 ± 1 | -35 ± 1 | [1,5] shift of a group |
| C=C1COC(NC)=N1 | 63 ± 2 | -42 ± 1 |  |

C[C@@H]1O[C@@]2(C)C[C@@]12C

| product | barrier (kcal/mol) | reaction energy (kcal/mol) | kind |
|---|---|---|---|
| C/C=C(\C)CC(C)=O | 42 ± 1 | -31 ± 1 |  |
| C=C1C[C@@]1(C)[C@H](C)O | 72 ± 1 | 1 ± 1 |  |